Calculated reactions, lowest barriers found (gas phase, no zero-point energy; reactants and products apart; closed-shell steps only)

C/C=C(\O)BSC

| product | barrier (eV) | reaction energy (eV) |
|---|---|---|
| C/C=C1\OB1SC.[H][H] | 2.77 ± 0.02 | 1.26 ± 0.02 |
| CCC(=O)BSC | 2.96 ± 0.02 | 0.04 ± 0.02 |
| C=CC(=O)BSC.[H][H] | 2.99 ± 0.02 | 1.56 ± 0.02 |
| CC#CBSC.O | 4.66 ± 0.02 | 0.90 ± 0.02 |

* * *

C=CN[C@](N)(CC)[C@@H](C)CC

| product | barrier (eV) | reaction energy (eV) |
|---|---|---|
| CC=N.CCC(=N)C(C)CC | 1.88 ± 0.03 | 0.38 ± 0.03 |
| C=CN.CCC(=N)C(C)CC | 2.50 ± 0.03 | 0.51 ± 0.03 |
| [CH-]=C[NH2+][C@](N)(CC)[C@@H](C)CC | 3.19 ± 0.03 | 2.69 ± 0.03 |
| C=C/N=C(/N)CC.CCCC | 3.92 ± 0.03 | 0.30 ± 0.03 |

* * *

CC/C(CF)=N/C(=S)Br

| product | barrier (eV) | reaction energy (eV) |
|---|---|---|
| CCC(=C\F)/N=C(\S)Br | 1.26 ± 0.03 | 0.28 ± 0.03 |

* * *

O=C1C[C@H](CCl)[C@@H]1O

| product | barrier (eV) | reaction energy (eV) |
|---|---|---|
| O/C=C(\O)C/C=C/Cl | 2.04 ± 0.02 | 0.30 ± 0.02 |
| O=C[C@@]1(O)C[C@@H]1CCl | 2.55 ± 0.02 | 0.20 ± 0.02 |
| O[C@@H]1O[C@@]12C[C@@H]2CCl | 2.75 ± 0.02 | 1.35 ± 0.02 |
| C=C1CC(=O)C1O.Cl | 2.85 ± 0.02 | 0.95 ± 0.02 |
| CC(C=O)CCl.[C-]#[O+] | 3.13 ± 0.02 | -0.35 ± 0.02 |
| O=CC(=O)CCCCl | 3.71 ± 0.03 | -0.40 ± 0.02 |

* * *

C=C[C@](O)(C[C@@H](O)S)OC

| product | barrier (eV) | reaction energy (eV) |
|---|---|---|
| C=CC(O)(CC=S)OC.O | 1.67 ± 0.03 | 0.66 ± 0.03 |
| C=CC(=O)CC(O)S.CO | 2.00 ± 0.03 | 0.47 ± 0.03 |
| C=C/C(O)=C/C(O)S.CO | 2.82 ± 0.03 | 0.70 ± 0.03 |
| CO[C@]1(C[C@@H](O)S)O[C@@H]1C | 2.93 ± 0.03 | 0.45 ± 0.03 |
| CO[C@]1(O)CCO[C@@H](S)C1 | 3.04 ± 0.03 | -0.51 ± 0.03 |
| C=C=C(CC(O)S)OC.O | 3.28 ± 0.03 | 1.37 ± 0.03 |
| C=CC(C)(O)OC.OC=S | 3.91 ± 0.09 | 0.50 ± 0.03 |

* * *

CC(C)(C)/[O+]=C\C1=CC1

| product | barrier (eV) | reaction energy (eV) |
|---|---|---|
| CC(C)C/[O+]=C\C1=CC1 | 1.42 ± 0.02 | 0.26 ± 0.02 |
| CC(C)(C)OCC1=C[CH+]1 | 3.80 ± 0.02 | -0.12 ± 0.02 |

* * *

C[C@H]1CCNC[C@]1(O)F

| product | barrier (eV) | reaction energy (eV) |
|---|---|---|
| CC1CCNCC1=O.F | 1.79 ± 0.03 | 0.51 ± 0.03 |
| C=C[C@H](C)[C@@](O)(F)CN | 3.38 ± 0.03 | 0.60 ± 0.03 |
| CNCCC(C)C(=O)F | 3.68 ± 0.03 | 0.21 ± 0.03 |
| CCCCNCC(=O)F | 3.81 ± 0.03 | 0.28 ± 0.03 |
| C=NCC(O)(F)C(C)C | 4.74 ± 0.03 | 0.72 ± 0.03 |

* * *

C/C(Cl)=C(\C)Cl.C=N/N=C(\N)Cl

| product | barrier (eV) | reaction energy (eV) |
|---|---|---|
| C=NN(C(=N)Cl)[C@](C)(Cl)[C@H](C)Cl | 2.14 ± 0.04 | -0.29 ± 0.04 |